Isomers, calculated energies in kcal/mol (gas phase, electronic energies; best shapes found)

N=C1C(=O)OCOC1Cl  0.0
N=C(C=O)C(Cl)OC=O  5.2 ± 0.7
O=C1OCON/C1=C\Cl  35.7 ± 0.7
O=CC1=NOCOC1Cl  42.5 ± 0.7
O=C=C1NOCOC1Cl  61.5 ± 0.7
O=C=C1C(Cl)OC[NH+]1[O-]  82.8 ± 0.7

---

COCC1CCOCC1=O  0.0
COCCC(=C=O)COC  24.4 ± 0.4
COCC[C@@H]1C(=O)[C@@H]1OC  46.3 ± 0.4

---

C[C@@H]1C=N[C@H](C)OC1  0.0
C/C=N/CC(C)C=O  5.1 ± 0.6
C/C=N/C=C(/C)CO  10.1 ± 0.6
C=COCC(C)C=N  19.3 ± 0.6
C=C/N=C\C(C)CO  19.6 ± 0.6

---

C[C@@]1(Cl)CCC[C@H]1Cl  0.0
C=CC(C)(Cl)CCCl  19.4 ± 0.6
C=CC(CCl)CCCl  24.0 ± 0.6

---

CC(=S)CN(C)C(=N)CN  0.0
C=C1CC(CN)(NC)NS1  0.4 ± 0.7
C=C(C)SN/C(CN)=N\C  8.0 ± 0.7

---

O=C=COC=O  0.0
O=CC(=O)C=O  1.9 ± 0.2
O=C[C@]12O[C@H]1O2  74.9 ± 0.2

---

O=C(O)CC(=O)C(=O)S  0.0
O=C(O)CC(=O)C(O)=S  2.3 ± 0.6
O=C(S)C(=O)C=C(O)O  3.8 ± 0.6
O=C1CC(=O)C(O)(S)O1  7.9 ± 0.6
O=C1CC(O)(O)SC1=O  10.9 ± 0.6
O=C(O)CC1(O)SC1=O  13.6 ± 0.6
O=C1CC(O)(O)OC1=S  14.4 ± 0.6

---

COC(=O)C(=C=O)CC(F)(F)F  0.0
COC1OC(=O)/C1=C\C(F)(F)F  27.2 ± 0.8
CO/C(O)=C1\C(=O)C1C(F)(F)F  50.0 ± 0.8

---

C=CC(=O)CC=S  0.0
C1=C[C@@H]2OC[C@@H]2S1  4.4 ± 0.5
S/C=C/C1=CCO1  22.5 ± 0.5
S=CCC1=CCO1  26.5 ± 0.5
S[C@@H]1C[C@]12C=CO2  38.5 ± 0.5

---

CC(=C/N)/C(C)=C\CN  0.0
CC(=C\N)/C(C)=C/CN  0.1 ± 0.6
C/N=C/C(C)=C(/C)CN  3.3 ± 0.6
C=N/C=C(/C)C(C)CN  5.8 ± 0.6
C/C(CN)=C(\C)C1CN1  18.1 ± 0.6